Computed reactions and their energies (gas phase, no zero-point energy; reactants and products apart; closed-shell steps only)

Reactions of C=C=C(OC)C(=C)C(C)C
1. C=C1CC(C(C)C)=C1OC; energy change -8.4 ± 0.4 kcal/mol  (ring closure (ring of 4))
2. C=C(C#CC)C(C)C.C=O; energy change 8.1 ± 0.4 kcal/mol  (loss of formaldehyde)
3. C=C=C(OC)[C@]1(C)C[C@@H]1C; energy change 6.5 ± 0.4 kcal/mol

---

Reactions of CSC(=O)CCC#N.Cl
1. CSC(O)(Cl)CCC#N; energy change 2.8 ± 0.6 kcal/mol  (addition)
2. CS.N#CCCC(=O)Cl; energy change 8.4 ± 0.6 kcal/mol
3. CSC(=O)CCC(=N)Cl; energy change -5.4 ± 0.6 kcal/mol  (addition)

---

Reactions of OC[N+]#CC1=CCC1
1. [OH+]=CN=C=C1CCC1; energy change 6.2 ± 0.6 kcal/mol  ([1,5] hydrogen shift)
2. OC[NH+]=C=C1C=CC1; energy change 14.9 ± 0.6 kcal/mol  ([1,5] hydrogen shift)

---

Reactions of CN=[N+]=[N-].CSC(=O)Cc1cccs1
1. CSC(=O)C[C@]12SC=C[C@H]1N=NN2C; energy change -10.3 ± 1.0 kcal/mol  ([3+2] cycloaddition)
2. CSC(=O)CC1=C[C@H]2N=NN(C)[C@H]2S1; energy change -9.3 ± 1.0 kcal/mol  ([3+2] cycloaddition)
3. CSC1(Cc2cccs2)N=NN(C)O1; energy change 22.6 ± 1.0 kcal/mol  ([3+2] cycloaddition)

---

Reactions of CSC(=O)CS(C)(=O)=O.[SiH4]
1. CSC(=O)C[SH](C)(=O)O[SiH3]; energy change 19.8 ± 0.7 kcal/mol  (addition)
2. CSC(CS(C)(=O)=O)O[SiH3]; energy change -30.9 ± 0.7 kcal/mol  (addition)
3. CS(=O)(=O)CC=O.CS[SiH3]; energy change -7.8 ± 0.7 kcal/mol

---

Reactions of CCC(C)(O)C(=O)Cl
1. CCC(C)=O.Cl.[C-]#[O+]; energy change 15.7 ± 0.6 kcal/mol
2. CC[C@]1(C)O[C@@]1(O)Cl; energy change 24.8 ± 0.6 kcal/mol
3. C/C(O)=C(/O)Cl.C=C; energy change 45.2 ± 0.6 kcal/mol  (loss of ethylene)
4. C=C(CC)C(=O)Cl.O; energy change 15.0 ± 0.6 kcal/mol  (loss of water)
5. C/C=C(/C)C(=O)Cl.O; energy change 14.6 ± 0.6 kcal/mol  (loss of water)

---

Reactions of C/C=C(N=O)\N=N\C
1. C=C/C(N=O)=N\NC; energy change 0.3 ± 0.6 kcal/mol  ([1,5] hydrogen shift)
2. CC1C(N=O)=NN1C; energy change 6.1 ± 2.1 kcal/mol  (ring closure (ring of 4))
3. C=N/N=C(\CC)N=O; energy change -6.7 ± 0.6 kcal/mol  ([1,5] hydrogen shift)
4. C=NN/C(=C\C)N=O; energy change -7.1 ± 0.6 kcal/mol  ([1,3] hydrogen shift)

---

Reactions of CC=C=C1CNC(=S)C1=N
1. CC=C=C1CN=C(S)C1=N; energy change 7.0 ± 0.7 kcal/mol  ([1,3] hydrogen shift)
2. C=C1C(=N)C(=N)S/C1=C\C; energy change -10.6 ± 0.7 kcal/mol  ([3,3] sigmatropic shift)
3. C=[NH+]C(=S)C([NH-])=C=C=CC; energy change 62.8 ± 2.2 kcal/mol  (ring opening)
4. CC=C=C(C=N)C(=N)C=S; energy change 27.3 ± 0.7 kcal/mol
5. CC=C=CCNC(=S)C#N; energy change 11.2 ± 0.7 kcal/mol